Isomers by computed energy, kcal/mol (electronic energies, gas phase; best shapes found; ±1 kcal/mol)

isomer,energy
C=CC(Nc1ccccc1)C(=O)O,0.0
O=C(O)[C@@H]1CC[C@@H]2C=CC=CC2=N1,4.0
O=C(O)[C@@H]1C=C[C@@H]2C=CCC(=C2)N1,50.6